Computed reactions, easiest found (electronic energies, gas phase; relative to separate molecules; products apart, ions in contact; closed-shell steps only; from a machine-learned potential)

Start: C=C(C#N)NC.C=CCCNN
* C=CCCNNC(=N)C(=C)NC, Ea = 212 ± 4 kJ/mol; reaction energy -84 ± 4 kJ/mol  (addition)


Start: C=N/C(S)=C(\OC)C(S)OC
* C/N=C1\S[C@]1(OC)[C@H](S)OC, Ea = 161 ± 3 kJ/mol; reaction energy -15 ± 3 kJ/mol
* CC/N=C(/S)C(=O)C(S)OC, Ea = 220 ± 3 kJ/mol; reaction energy -96 ± 3 kJ/mol  ([1,5] shift of a group)


Start: C/[O+]=C1/CC(C)[BH-](C)O1
* CO[C@H]1C[C@H](C)B(C)O1, Ea = 123 ± 3 kJ/mol; reaction energy -100 ± 3 kJ/mol  (hydrogen shift)
* CO[C@H]1C[C@@H](C)B(C)O1, Ea = 125 ± 3 kJ/mol; reaction energy -99 ± 3 kJ/mol  (hydrogen shift)
* C=CC.CBO[C]OC, Ea = 276 ± 3 kJ/mol; reaction energy +224 ± 3 kJ/mol  (retro-[3+2] cycloaddition)
* CO.C[BH-]1C(C)C1C#[O+], Ea = 363 ± 3 kJ/mol; reaction energy +200 ± 3 kJ/mol  (loss of methanol)


Start: C=C=C[N+](=O)OCOC
* C/[O+]=C\O.C=C=CN=O, Ea = 217 ± 3 kJ/mol; reaction energy -153 ± 3 kJ/mol


Start: C=CS/C=C\F.CC(=S)C1CO1
* C=CS[C@H](CF)SC(=C)[C@H]1CO1, Ea = 131 ± 4 kJ/mol; reaction energy -63 ± 4 kJ/mol  (addition)


Start: N=C1OC1(O)P
* NC(=O)C(=O)P, Ea = 18 ± 2 kJ/mol; reaction energy -194 ± 2 kJ/mol
* N=C(O)C(=O)P, Ea = 36 ± 2 kJ/mol; reaction energy -147 ± 2 kJ/mol
* N=C(O)C(O)=P, Ea = 81 ± 2 kJ/mol; reaction energy -119 ± 2 kJ/mol


Start: COC1C(=S)C1=C=C=C=O
* COC1C2=C1SC(=O)C#C2, Ea = 68 ± 3 kJ/mol; reaction energy +58 ± 3 kJ/mol  (ring closure (ring of 6))
* COC(=C=C=C=C=O)C=S, Ea = 207 ± 3 kJ/mol; reaction energy -80 ± 3 kJ/mol
* COC(=C=S)C=C=C=C=O, Ea = 232 ± 9 kJ/mol; reaction energy -52 ± 3 kJ/mol
* O=C=C=C1COC2C(S)=C12, Ea = 238 ± 9 kJ/mol; reaction energy 0 ± 3 kJ/mol
* C=O.O=C=C=C=C1C=C1S, Ea = 260 ± 3 kJ/mol; reaction energy +126 ± 3 kJ/mol  (loss of formaldehyde)


Start: NC1OOC1=O.O=C=CP1OS1
* O=C1OOC1N/C(O)=C\P1OS1, Ea = 146 ± 4 kJ/mol; reaction energy -40 ± 4 kJ/mol  (addition)